Easiest reactions found, calculated (gas phase, electronic energies; reactants and products apart; closed-shell steps only; machine-learned potential)

CC1CC=NP1.OCC1C=CN1
→ C[C@@H]1C[C@H]([C@@H]2C=N[C@H]2CO)NP1: ΔE -1.28 ± 0.04 eV, activation energy 1.17 ± 0.04 eV  (addition)
→ C[C@@H]1C[C@@H]([C@@H]2C=N[C@H]2CO)NP1: ΔE -1.26 ± 0.04 eV, activation energy 1.20 ± 0.04 eV  (addition)
→ C[C@@H]1C=CN([C@@H]2C[C@H](CO)N2)P1: ΔE -1.22 ± 0.04 eV, activation energy 1.47 ± 0.04 eV  (addition)
→ C[C@@H]1CC=NP1[C@H]1C[C@H](CO)N1: ΔE -1.45 ± 0.04 eV, activation energy 1.59 ± 0.04 eV  (addition)
→ C[C@@H]1CCN([C@@H]2C=N[C@H]2CO)P1: ΔE -0.95 ± 0.04 eV, activation energy 1.68 ± 0.04 eV  (addition)

NNC(=O)F
→ F.NN=C=O: ΔE 1.08 ± 0.02 eV, activation energy 2.27 ± 0.02 eV  (loss of hydrogen fluoride)
→ N/N=C(/O)F: ΔE 0.84 ± 0.02 eV, activation energy 2.58 ± 0.02 eV  ([1,3] hydrogen shift)
→ F.O=C1NN1: ΔE 1.95 ± 0.02 eV, activation energy 2.85 ± 0.02 eV  (loss of hydrogen fluoride)
→ OC1(F)NN1: ΔE 1.50 ± 0.02 eV, activation energy 3.52 ± 0.02 eV

C=C1C(=O)C(N)=C[Si]1(C)N
→ C[Si]12C=C(N)C([O-])=C1C[NH2+]2: ΔE 2.27 ± 0.03 eV, activation energy 2.51 ± 0.03 eV  (ring closure (ring of 4))
→ C=C(N)C(=O)C(=C)[Si](C)=N: ΔE 2.22 ± 0.03 eV, activation energy 3.06 ± 0.03 eV
→ C=C1C(=O)C(=N)C[Si]1(C)N: ΔE 0.42 ± 0.03 eV, activation energy 3.32 ± 0.03 eV  ([1,3] hydrogen shift)